Partners for O/C=C/c1ccc(Cl)cc1: lowest computed barriers found (electronic energies, gas phase; relative to separate molecules; machine-learned potential, ±1 kcal/mol)

- acetic acid → CC(O)(O)C(C=O)c1ccc(Cl)cc1 (barrier 23 kcal/mol, reaction energy -6 kcal/mol)
- imidazole → O=C[C@H](c1ccc(Cl)cc1)[C@H]1CN=CN1 (barrier 33 kcal/mol, reaction energy -10 kcal/mol)
- furan → O=C[C@H](c1ccc(Cl)cc1)[C@@H]1C=COC1 (barrier 33 kcal/mol, reaction energy -12 kcal/mol)
- ozone → O/C=C/[C@]12C=CC(Cl)=C[C@H]1OOO2 (barrier 13 kcal/mol, reaction energy -21 kcal/mol)
- hydrogen bromide → OC(Br)Cc1ccc(Cl)cc1 (barrier 23 kcal/mol, reaction energy -20 kcal/mol)